Computed reactant, transition state and product (electronic energies, gas phase; ±3 kJ/mol)

C=CC1(CN)NSN(C)C1=C → C=C1/C(=C\C)NSN1C.C=N

Start (Å)
C 0.868 -1.218 -2.015
C 0.925 -1.487 -0.713
C 0.327 -0.696 0.421
C 1.418 -0.388 1.473
N 2.558 0.392 1.048
N -0.650 -1.589 1.109
S -2.160 -1.252 0.450
N -1.776 0.455 0.434
C -2.767 1.310 -0.182
C -0.450 0.548 -0.007
C 0.047 1.593 -0.684
H 0.362 -0.343 -2.396
H 1.326 -1.890 -2.727
H 1.425 -2.389 -0.374
H 1.774 -1.351 1.845
H 0.941 0.130 2.306
H 2.993 -0.020 0.232
H 2.271 1.327 0.795
H -0.678 -1.341 2.094
H -3.746 1.058 0.218
H -2.780 1.210 -1.274
H -2.552 2.347 0.071
H -0.569 2.434 -0.963
H 1.084 1.610 -0.978

Saddle point (Å), 222 kJ/mol above the start
C 1.750 -0.529 -1.674
C 0.887 -1.297 -0.885
C 0.036 -0.795 0.086
C 1.735 -0.041 1.376
N 2.826 0.114 0.629
N -0.700 -1.775 0.875
S -2.327 -1.493 0.498
N -2.036 0.228 0.529
C -3.142 1.069 0.130
C -0.768 0.460 -0.028
C -0.382 1.646 -0.527
H 1.414 0.441 -2.023
H 2.398 -1.060 -2.360
H 1.089 -2.359 -0.786
H 1.665 -0.860 2.083
H 1.122 0.831 1.552
H 3.425 -0.704 0.714
H 2.497 -0.030 -0.592
H -0.583 -1.573 1.864
H -4.047 0.713 0.618
H -3.290 1.078 -0.954
H -2.954 2.088 0.467
H -1.070 2.472 -0.613
H 0.646 1.826 -0.795

Product (Å), 73 kJ/mol from the start
C 2.019 -0.602 -1.745
C 0.962 -1.533 -1.237
C -0.195 -1.191 -0.660
C 1.462 0.648 2.294
N 2.483 0.813 1.553
N -1.041 -2.220 -0.092
S -2.573 -1.545 0.119
N -1.866 0.021 0.471
C -2.840 1.093 0.501
C -0.787 0.146 -0.436
C -0.396 1.312 -0.972
H 1.729 -0.151 -2.696
H 2.946 -1.148 -1.914
H 1.145 -2.598 -1.319
H 1.507 0.564 3.381
H 0.481 0.583 1.831
H 3.327 0.853 2.123
H 2.218 0.195 -1.030
H -0.671 -2.501 0.809
H -3.650 0.812 1.170
H -3.246 1.311 -0.493
H -2.370 1.993 0.894
H -0.920 2.230 -0.760
H 0.468 1.365 -1.610

Bond lengths, start to saddle to product (Å; atoms in order): C3-C4 1.55, 2.26, 3.85; N5-H18 1.01, 1.27, 2.67; C1-H18 4.04, 1.41, 1.09


CO/C(=C(\C)N)C(C)(O)C#N → CO[C@]1([C@@H](C)N)O[C@]1(C)C#N

Start (Å)
C -0.890 -1.835 -1.489
O -1.133 -1.223 -0.230
C -0.261 -0.198 0.102
C -0.584 1.060 -0.265
C -1.842 1.333 -1.036
N 0.095 2.234 0.068
C 0.875 -0.694 0.968
C 1.760 0.361 1.629
O 1.699 -1.616 0.245
C 0.280 -1.506 2.057
N -0.158 -2.081 2.958
H -1.707 -2.530 -1.656
H 0.056 -2.376 -1.485
H -0.883 -1.087 -2.286
H -2.470 0.453 -1.090
H -2.393 2.131 -0.539
H -1.609 1.670 -2.048
H 1.074 2.161 0.273
H -0.091 2.987 -0.572
H 2.362 0.862 0.870
H 2.443 -0.144 2.307
H 1.174 1.091 2.181
H 2.043 -1.138 -0.515

Saddle point (Å), 255 kJ/mol above the start
C -1.215 -2.316 -0.141
O -1.405 -0.884 0.015
C -0.408 -0.056 0.188
C -0.456 1.114 -0.604
C -1.562 1.262 -1.613
N 0.059 2.363 -0.170
C 0.980 -0.529 0.669
C 1.852 0.474 1.443
O 1.477 -0.845 -0.572
C 0.841 -1.689 1.601
N 0.799 -2.555 2.366
H -1.995 -2.614 -0.834
H -1.343 -2.807 0.816
H -0.228 -2.503 -0.557
H -1.775 0.323 -2.115
H -2.472 1.619 -1.133
H -1.265 1.999 -2.358
H 0.742 2.302 0.565
H 0.441 2.892 -0.940
H 2.251 1.206 0.746
H 2.698 -0.072 1.853
H 1.321 0.956 2.267
H 0.499 0.278 -1.047

Product (Å), 20 kJ/mol from the start
C -1.617 -2.088 0.292
O -1.380 -0.716 -0.023
C -0.104 -0.246 -0.112
C -0.095 1.106 -0.805
C -0.945 1.072 -2.062
N -0.616 2.105 0.120
C 0.997 -0.595 0.824
C 2.187 0.283 1.116
O 0.915 -1.148 -0.510
C 0.757 -1.551 1.895
N 0.633 -2.264 2.797
H -2.552 -2.342 -0.198
H -1.719 -2.225 1.366
H -0.821 -2.722 -0.090
H -0.633 0.257 -2.712
H -1.992 0.937 -1.804
H -0.830 2.007 -2.610
H 0.054 2.315 0.850
H -0.807 2.969 -0.369
H 2.338 1.010 0.326
H 3.079 -0.336 1.195
H 2.047 0.799 2.064
H 0.940 1.289 -1.105

Changing bonds at start, saddle and product (Å; atoms numbered as listed): O9-H23 0.96, 1.56, 2.51; C3-O9 2.42, 2.18, 1.42; C4-H23 3.44, 1.34, 1.09


CCON=C=O → CC=O.N#CO (loss of acetaldehyde)

Start (Å)
C 0.071 -1.305 -0.765
C 0.221 0.182 -0.981
O -0.502 0.953 -0.017
N 0.129 0.766 1.230
C -0.375 1.299 2.217
O -0.709 1.729 3.246
H 0.496 -1.597 0.192
H -0.979 -1.590 -0.787
H 0.595 -1.844 -1.553
H -0.223 0.496 -1.922
H 1.267 0.488 -0.962

Saddle point (Å), 176 kJ/mol above the start
C 0.477 -1.265 -0.600
C -0.099 0.135 -0.677
O -1.343 0.296 -0.301
N -1.700 0.988 1.618
C -0.537 1.284 1.661
O 0.637 1.442 1.428
H 0.328 -1.671 0.398
H -0.031 -1.910 -1.314
H 1.541 -1.257 -0.826
H 0.140 0.734 -1.570
H 0.577 0.801 0.081

Product (Å), -137 kJ/mol from the start
C -0.015 -1.120 -0.819
C 0.240 0.223 -1.408
O 0.541 1.222 -0.783
N -1.107 -0.267 2.588
C -0.424 0.599 2.230
O 0.340 1.556 1.835
H 0.017 -1.102 0.266
H -0.985 -1.483 -1.158
H 0.733 -1.808 -1.217
H 0.153 0.306 -2.500
H 0.498 1.451 0.863

Bond lengths, start to saddle to product (Å; atoms in order): C2-H11 1.09, 1.21, 2.59; O3-N4 1.41, 2.07, 4.04; O6-H11 4.81, 1.49, 0.99